Easiest reactions found, calculated (gas phase, electronic energies; reactants and products apart; closed-shell steps only)

reactant: C=C(C(CC)ON)N(C)C
product: CCC([O-])C(CN)=[N+](C)C
reaction energy: -3 ± 1 kcal/mol
barrier: 62 ± 2 kcal/mol

reactant: C=C(C(CC)ON)N(C)C
product: C/C(=C\ON)N(C)C.C=C
reaction energy: 28 ± 1 kcal/mol
barrier: 63 ± 1 kcal/mol

reactant: C=C(C(CC)ON)N(C)C
product: CC[C@H]1ONC[C@H]1N(C)C
reaction energy: -8 ± 1 kcal/mol
barrier: 107 ± 1 kcal/mol

* * *

reactant: C=C[C@]1(C)O[C@H]1O
product: C=CC(C)(O)C=O
reaction energy: -15 ± 1 kcal/mol
barrier: 41 ± 1 kcal/mol

reactant: C=C[C@]1(C)O[C@H]1O
product: C/C=C(/C)C(=O)O
reaction energy: -40 ± 1 kcal/mol
barrier: 50 ± 1 kcal/mol

reactant: C=C[C@]1(C)O[C@H]1O
product: C=CC(=C)C(O)O
reaction energy: -11 ± 1 kcal/mol
barrier: 56 ± 1 kcal/mol

* * *

reactant: C=CCC(=O)Cl.CCC(N)CBr
product: C=CC[C@](O)(Cl)N[C@@H](CC)CBr
reaction energy: -6 ± 1 kcal/mol
barrier: 28 ± 1 kcal/mol

reactant: C=CCC(=O)Cl.CCC(N)CBr
product: C=CC[C@](O)(Cl)N[C@H](CC)CBr
reaction energy: -7 ± 1 kcal/mol
barrier: 30 ± 1 kcal/mol

reactant: C=CCC(=O)Cl.CCC(N)CBr
product: CC[C@H](N)C[C@@H](CBr)CC(=O)Cl
reaction energy: -25 ± 1 kcal/mol
barrier: 73 ± 2 kcal/mol

reactant: C=CCC(=O)Cl.CCC(N)CBr
product: C=CC[C@](O)(Cl)CC[C@@H](N)CBr
reaction energy: -9 ± 1 kcal/mol
barrier: 86 ± 2 kcal/mol

* * *

reactant: CNC(C)/C(C=O)=C/OC
product: C.CNC(C)C(=C=O)C=O
reaction energy: -3 ± 1 kcal/mol
barrier: 71 ± 1 kcal/mol

reactant: CNC(C)/C(C=O)=C/OC
product: CO[C@H]1CN[C@@H](C)/C1=C/O
reaction energy: -6 ± 1 kcal/mol
barrier: 73 ± 2 kcal/mol

reactant: CNC(C)/C(C=O)=C/OC
product: CNC(C)C1=COCOC1
reaction energy: -4 ± 1 kcal/mol
barrier: 80 ± 2 kcal/mol

reactant: CNC(C)/C(C=O)=C/OC
product: CO[C@H]1CN[C@@H](C)[C@@H]1C=O
reaction energy: -12 ± 1 kcal/mol
barrier: 100 ± 1 kcal/mol